Calculated reactions, lowest barriers found (gas phase, no zero-point energy; products apart; closed-shell steps only; machine-learned potential)

**O=N/C(Br)=N\C1=N[C@H]2O[C@@H]12**
1. O=C/C=N\c1nc(Br)no1; Ea = 96 ± 9 kJ/mol   ΔE -382 ± 3 kJ/mol
2. O=N/C(Br)=N\c1cocn1; Ea = 123 ± 3 kJ/mol   ΔE -275 ± 3 kJ/mol  (ring opening)

**CCCCOC(C)(C)CC**
1. C=C(C)CC.CCCCO; Ea = 279 ± 2 kJ/mol   ΔE +74 ± 2 kJ/mol
2. C=CCC.CCC(C)(C)O; Ea = 300 ± 2 kJ/mol   ΔE +59 ± 2 kJ/mol
3. CCC(C)C.CCCC=O; Ea = 370 ± 9 kJ/mol   ΔE +27 ± 2 kJ/mol